Computed reactions, easiest found (electronic energies, gas phase; products apart; closed-shell steps only; ±0.6 kcal/mol)

# CP(C)(=O)c1cccc(CO)c1

| product | barrier (kcal/mol) | reaction energy (kcal/mol) |
|---|---|---|
| C=O.CP(C)(=O)c1ccccc1 | 91.2 | 19.6 |


# CN1N=C(N)SO1

| product | barrier (kcal/mol) | reaction energy (kcal/mol) |
|---|---|---|
| C/[N+]([O-])=N/C(N)=S | 7.6 | -13.4 |
| C/N=N\C(N)=S=O | 10.8 | -6.5 |
| CN1NC(=N)SO1 | 59.2 | 11.7 |


# C=NC(O)(N=C)NN

| product | barrier (kcal/mol) | reaction energy (kcal/mol) |
|---|---|---|
| C#N.C/N=C(\O)NN | 31.9 | -7.9 |
| C=N.C=NC(=O)NN | 36.1 | -4.1 |
| C=NC1(O)NCNN1 | 51.6 | -12.2 |
| C=NC(N=C)=NN.O | 57.7 | 4.5 |


# CC#CC(C)(/N=C\F)NO

| product | barrier (kcal/mol) | reaction energy (kcal/mol) |
|---|---|---|
| CC#CC1(C)N=CON1.F | 37.0 | -7.0 |